Addition: 10 computed examples (gas phase, electronic energies; relative to separate molecules; closed-shell steps only; ±0.04 eV)

reaction energy in eV
CCN1[C]C=N1.NC(N)=CC=O → CC[N+]1=C[C@H]([C@H](C=O)C(=N)N)[N-]1: -2.23
CC1=C(S)C1C.O/C(F)=C(\O)P → C[C@H]1C(=S)[C@]1(C)[C@](O)(P)[C@H](O)F: -1.75
CSC1=COC1.O=C(C=S)CS → CS[C@H]1CO[C@@H]1O/C(C=S)=C\S: -1.07
CC(=S)/N=C\S.N=CCOCO → C/C(S)=N/C(S)C(=N)COCO: -0.84
C1=CC12CO2.CC(=O)/N=C/N → C/C(O)=N/[C@H](N)C1=C[C@]12CO2: -0.35
C=C(N)S.C=C=C/C=C/O → N=C(S)CC/C=C\C=C\O: -1.78
C=CNC(C)=S.[SiH3]C1CC1 → C=CNC(C)S[SiH2]C1CC1: -1.17
CCC1=CSS1.COCN(C)P → CCC1(PN(C)COC)CSS1: -0.97
C=CC/C=C\Br.FC1CN=NS1 → C=CCC[C@H](Br)N1N=C[C@@H](F)S1: -0.85
C/C(Cl)=C/SS.CC(=O)CO → CC(=O)COC(C)(Cl)CSS: -0.68